Hydrogen transfer between molecules, calculated barrier and reaction energy (electronic energies, gas phase; relative to the pair in contact; products in contact; from a machine-learned potential, ±0.7 kcal/mol)

barrier, reaction energy in kcal/mol
C=[N+]([O-])[O-].O=C(Cl)CCl → C[N+](=O)[O-].[O-]/C(Cl)=C\Cl: 9.9, -13.1
C=[N+]([O-])[O-].CN(C)/C=C/C(F)F → CN(C)/C=[C-]/C(F)F.C[N+](=O)[O-]: 30.2, 28.6
C=[N+]([O-])[O-].COCCC(C)=O → COC/C=C(/C)[O-].C[N+](=O)[O-]: 23.5, 6.8
C=[N+]([O-])[O-].O=C(Cl)CCl → C=[N+]([O-])O.[O-]/C(Cl)=C\Cl: 6.3, 4.8